Computed barriers and reaction energies (gas phase, no zero-point energy; products apart; closed-shell steps only; machine-learned potential)

C=C(O)C(C)C1=C[O:1][CH2:2]1 → C=C(O)C(C)C(C=[O:1])=[CH2:2] (ring opening): broken O1–C2; activation energy 1.22 ± 0.02 eV; ΔE -1.07 ± 0.02 eV

CC(C(=[CH2:1])[OH:2])[C:3]1=[CH:4]OC1 → C[C@@H]1C(=[O:2])[CH2:1][C@@H:4]2OC[C@H:3]12 (rearrangement): broken O2–H5; formed C1–C4, C3–H5; activation energy 2.29 ± 0.09 eV; ΔE -1.46 ± 0.02 eV

CC(C1=COC1)C(=[CH2:1])[OH:2] → CC(C1=COC1)C([CH3:1])=[O:2] ([1,3] hydrogen shift): broken O2–H3; formed C1–H3; activation energy 2.51 ± 0.02 eV; ΔE -0.49 ± 0.02 eV

C=C(O)C(C)[C:1]1=[CH:2][O:3][CH2:4]1 → C=C(O)C(C)[C:1]#[CH:2].[O:3]=[CH2:4] (retro-[2+2] cycloaddition): broken C1–C4, C2–O3; activation energy 3.46 ± 0.02 eV; ΔE +0.83 ± 0.02 eV

C[C@@H](O[NH2:3])[C@@H](F)[N:2]=[CH2:1] → C[C@H]1O[NH:3][CH2:1][NH:2][C@@H]1F (rearrangement): broken N3–H4; formed C1–N3, N2–H4; activation energy 2.13 ± 0.02 eV; ΔE -0.60 ± 0.02 eV

NO[C@@H:3]([C@@H:2](F)N=[CH2:1])[CH3:4] → F/[CH:2]=N\[CH3:1].NO[CH:3]=[CH2:4] (fragmentation): broken C2–C3, C4–H5; formed C1–H5; activation energy 2.53 ± 0.02 eV; ΔE +0.94 ± 0.02 eV

C[C@@H]1[C@@]2(C[C@@H]2C)[C@H]([SH:1])CN=[N:2]1 → C[C@@H]1[C@@]2(C[C@@H]2C)[C@H]([S-:1])CN=[NH+:2]1 ([1,5] hydrogen shift): broken S1–H3; formed N2–H3; activation energy 1.91 ± 0.03 eV; ΔE +1.27 ± 0.03 eV

C[C@H]1C[C@]12[C@H]([SH:1])CN=[N:2][C@@H:3]2C → C[C@H]1C[C@@]1([C@H]1CN=[N:2][S:1]1)[CH2:3]C (rearrangement): broken S1–H4, N2–C3; formed S1–N2, C3–H4; activation energy 2.57 ± 0.09 eV; ΔE -0.38 ± 0.03 eV

C[C@H:1]1C[C@:2]12[C@H](S)CN=N[C@@H:3]2C → C[CH2:1]C[C:2]1=[C:3](C)N=NCC1S (rearrangement): broken C1–C2, C3–H4; formed C1–H4; activation energy 3.03 ± 0.09 eV; ΔE -0.65 ± 0.03 eV

C[C@H]1C[C@]12[C@H](S)[CH2:1]N=N[C@@H:2]2[CH3:3] → C[C@H]1C[C@]12[C@H](S)[CH:1]=NN=[CH:2]2.[CH4:3] (loss of methane): broken C1–H4, C2–C3; formed C3–H4; activation energy 3.11 ± 0.03 eV; ΔE +0.35 ± 0.03 eV